Calculated reactions (electronic energies, gas phase; relative to separate molecules; ±3 kJ/mol)

reactant: C(C(CC1CO1)=[O:2])=[CH2:1].[SiH4:3]
product: C(=C(\CC1CO1)[O:2][SiH3:3])/[CH3:1]
bonds: broken Si3–H4; formed C1–H4, O2–Si3
barrier: 108 kJ/mol
reaction energy: -174 kJ/mol

reactant: C(C(CC1CO1)=[O:2])=[CH2:1].[SiH4:3]
product: C(=C(\CC1CO1)[OH:2])/[CH2:1][SiH3:3]
bonds: broken Si3–H4; formed C1–Si3, O2–H4
barrier: 155 kJ/mol
reaction energy: -103 kJ/mol

reactant: C=CC(=O)CC1[CH2:1][O:2]1.[SiH4:3]
product: C=CC(=O)CC([CH3:1])[O:2][SiH3:3]
bonds: broken C1–O2, Si3–H4; formed C1–H4, O2–Si3
barrier: 236 kJ/mol
reaction energy: -277 kJ/mol